Lowest calculated barriers found (gas phase, electronic energies; reactants and products apart; closed-shell steps only)

Reactant: COCC[C@](O)(F)[C@H](C)F
Product: COCCC(=O)C(C)F.F
Reaction energy: 11.1 ± 0.7 kcal/mol
Barrier: 46.0 ± 0.7 kcal/mol

Reactant: COCC[C@](O)(F)[C@H](C)F
Product: COC/C=C(\O)C(C)F.F
Reaction energy: 17.5 ± 0.7 kcal/mol
Barrier: 51.8 ± 0.7 kcal/mol

Reactant: COCC[C@](O)(F)[C@H](C)F
Product: C=CC(O)(F)CCOC.F
Reaction energy: 14.0 ± 0.7 kcal/mol
Barrier: 66.9 ± 0.7 kcal/mol

Reactant: COCC[C@](O)(F)[C@H](C)F
Product: CO[C@](F)(CCO)[C@H](C)F
Reaction energy: 3.5 ± 0.7 kcal/mol
Barrier: 78.8 ± 0.7 kcal/mol

Reactant: COCC[C@](O)(F)[C@H](C)F
Product: COC/C=C(\F)C(C)F.O
Reaction energy: 25.0 ± 0.7 kcal/mol
Barrier: 80.6 ± 0.7 kcal/mol

Reactant: C=C1CC[C@H](N)[C@H]1C
Product: C/C=C(/C)CCC=N
Reaction energy: 11.2 ± 0.6 kcal/mol
Barrier: 61.9 ± 0.6 kcal/mol

Reactant: C=C1CC[C@H](N)[C@H]1C
Product: C=C1CCC=C1C.N
Reaction energy: 8.1 ± 0.6 kcal/mol
Barrier: 65.0 ± 0.6 kcal/mol

Reactant: C=C1CC[C@H](N)[C@H]1C
Product: C=C1CC=CC1C.N
Reaction energy: 15.0 ± 0.6 kcal/mol
Barrier: 72.4 ± 0.6 kcal/mol

Reactant: C=C1CC[C@H](N)[C@H]1C
Product: C[C@]12CC[C@H](N)[C@H]1C2
Reaction energy: 4.5 ± 0.6 kcal/mol
Barrier: 82.6 ± 2.1 kcal/mol

Reactant: C=C1CC[C@H](N)[C@H]1C
Product: C=C(C)C(C)C(=C)N
Reaction energy: 9.3 ± 0.6 kcal/mol
Barrier: 85.8 ± 2.1 kcal/mol

Reactant: C=C1CC[C@H](N)[C@H]1C
Product: C=C(CC)CCC=N
Reaction energy: 12.2 ± 0.6 kcal/mol
Barrier: 96.3 ± 0.6 kcal/mol

Reactant: C=C1CC[C@H](N)[C@H]1C
Product: C=C(CC)C(C)C=N
Reaction energy: 11.7 ± 0.6 kcal/mol
Barrier: 97.1 ± 0.6 kcal/mol

Reactant: C=C1CC[C@H](N)[C@H]1C
Product: C=C(CC)/C(C)=C/N
Reaction energy: 8.9 ± 0.6 kcal/mol
Barrier: 112.2 ± 0.6 kcal/mol

Reactant: CO/C(Br)=C/N.N=C1N=C1C(=O)F
Product: CO/C(Br)=C/NC(=O)C1=NC1=N.F
Reaction energy: -17.9 ± 0.9 kcal/mol
Barrier: 20.6 ± 0.9 kcal/mol

Reactant: CO/C(Br)=C/N.N=C1N=C1C(=O)F
Product: CO[C@](Br)(C=N)[C@](O)(F)C1=NC1=N
Reaction energy: -12.9 ± 0.9 kcal/mol
Barrier: 28.6 ± 0.9 kcal/mol

Reactant: CO/C(Br)=C/N.N=C1N=C1C(=O)F
Product: CO[C@](Br)(C=N)[C@@]1(N)N=C1C(=O)F
Reaction energy: -33.8 ± 0.9 kcal/mol
Barrier: 29.6 ± 0.9 kcal/mol

Reactant: CO/C(Br)=C/N.N=C1N=C1C(=O)F
Product: CO[C@](Br)(C=N)[C@@](O)(F)C1=NC1=N
Reaction energy: -12.9 ± 0.9 kcal/mol
Barrier: 29.6 ± 0.9 kcal/mol

Reactant: BC(=C)OC(C)CC
Product: C/C=C/C.CC1=[O+][BH2-]1
Reaction energy: 11.7 ± 0.6 kcal/mol
Barrier: 52.2 ± 0.6 kcal/mol

Reactant: BC(=C)OC(C)CC
Product: C/C=C\C.CC1=[O+][BH2-]1
Reaction energy: 12.8 ± 0.6 kcal/mol
Barrier: 53.6 ± 0.6 kcal/mol

Reactant: BC(=C)OC(C)CC
Product: C=CCC.CC1=[O+][BH2-]1
Reaction energy: 14.2 ± 0.6 kcal/mol
Barrier: 54.3 ± 0.6 kcal/mol

Reactant: BC(=C)OC(C)CC
Product: CCCCBC(C)=O
Reaction energy: -18.2 ± 0.6 kcal/mol
Barrier: 54.3 ± 0.6 kcal/mol

Reactant: BC(=C)OC(C)CC
Product: BC[C@H]1O[C@]1(C)CC
Reaction energy: 5.4 ± 0.6 kcal/mol
Barrier: 65.4 ± 0.6 kcal/mol

Reactant: BC(=C)OC(C)CC
Product: BC(=C)O.C=CCC
Reaction energy: 17.7 ± 0.6 kcal/mol
Barrier: 66.0 ± 0.6 kcal/mol

Reactant: BC(=C)OC(C)CC
Product: BC(=C)O.C/C=C/C
Reaction energy: 15.2 ± 0.6 kcal/mol
Barrier: 69.2 ± 0.6 kcal/mol

Reactant: BC(=C)OC(C)CC
Product: B[C@H]1C[C@H](C)[C@@H](C)O1
Reaction energy: -9.9 ± 0.6 kcal/mol
Barrier: 89.3 ± 0.6 kcal/mol

Reactant: CC(O)CO/C=C(\N)O
Product: CC(O)CO/C=C(\[NH3+])[O-]
Reaction energy: 19.0 ± 0.6 kcal/mol
Barrier: 40.1 ± 0.6 kcal/mol

Reactant: CC(O)CO/C=C(\N)O
Product: CC(O)COCC(N)=O
Reaction energy: -24.3 ± 0.6 kcal/mol
Barrier: 48.6 ± 0.6 kcal/mol

Reactant: CC(O)CO/C=C(\N)O
Product: C=C(C)O.NC(O)C=O
Reaction energy: 3.2 ± 0.6 kcal/mol
Barrier: 50.7 ± 0.7 kcal/mol

Reactant: CC(O)CO/C=C(\N)O
Product: C[C@H](O)C[C@H](O)C(=N)O
Reaction energy: -23.5 ± 0.6 kcal/mol
Barrier: 67.4 ± 0.7 kcal/mol

Reactant: CC(O)CO/C=C(\N)O
Product: CC(O)COC=C=N.O
Reaction energy: 27.9 ± 0.6 kcal/mol
Barrier: 70.7 ± 0.6 kcal/mol

Reactant: CC(O)CO/C=C(\N)O
Product: C[C@H]1CO[C@@H]([C@H](N)O)O1
Reaction energy: -12.7 ± 0.6 kcal/mol
Barrier: 72.2 ± 0.6 kcal/mol

Reactant: CC(O)CO/C=C(\N)O
Product: C=CCO/C=C(\N)O.O
Reaction energy: 18.0 ± 0.6 kcal/mol
Barrier: 72.7 ± 0.6 kcal/mol

Reactant: C=C1C(CC)CN1CCC
Product: C=CC(CC)C/N=C\CC
Reaction energy: -2.4 ± 0.7 kcal/mol
Barrier: 81.5 ± 2.1 kcal/mol

Reactant: CCC/C(NC)=C(/Cl)SCO
Product: C=O.CCCC(NC)C(=S)Cl
Reaction energy: 21.2 ± 0.8 kcal/mol
Barrier: 40.6 ± 0.8 kcal/mol

Reactant: CCC/C(NC)=C(/Cl)SCO
Product: C=O.CCC/C([NH2+]C)=C(\[S-])Cl
Reaction energy: 41.7 ± 0.8 kcal/mol
Barrier: 53.1 ± 0.8 kcal/mol

Reactant: CCC/C(NC)=C(/Cl)SCO
Product: C=O.CCC/C(NC)=C(\S)Cl
Reaction energy: 20.9 ± 0.8 kcal/mol
Barrier: 56.6 ± 0.8 kcal/mol

Reactant: CCC/C(NC)=C(/Cl)SCO
Product: C=C.C=C(NC)C(Cl)SCO
Reaction energy: 30.5 ± 0.8 kcal/mol
Barrier: 61.1 ± 0.8 kcal/mol

Reactant: CN/C=C(/N)C(N)(Cl)C(=N)Br
Product: C/N=C/[C@]1(N)[C@@](N)(Cl)[C@@]1(N)Br
Reaction energy: 12.7 ± 0.8 kcal/mol
Barrier: 36.5 ± 0.8 kcal/mol

Reactant: CN/C=C(/N)C(N)(Cl)C(=N)Br
Product: CNCC(=N)C(=N)C(=N)Br.Cl
Reaction energy: 11.3 ± 0.8 kcal/mol
Barrier: 50.2 ± 0.8 kcal/mol

Reactant: CN/C=C(/N)C(N)(Cl)C(=N)Br
Product: CNCC(=N)C(N)(Cl)C(=N)Br
Reaction energy: -2.8 ± 0.8 kcal/mol
Barrier: 67.2 ± 0.8 kcal/mol

Reactant: CN/C=C(/N)C(N)(Cl)C(=N)Br
Product: CN[C@H]1N[C@@H](Br)[C@](N)(Cl)C1=N
Reaction energy: -12.7 ± 0.8 kcal/mol
Barrier: 68.7 ± 2.3 kcal/mol

Reactant: C=C(/C=N\N)C(C)(P)CC
Product: CCC(C)(P)/C(C)=C/N=N
Reaction energy: 0.8 ± 0.7 kcal/mol
Barrier: 48.6 ± 0.7 kcal/mol

Reactant: C=C(/C=N\N)C(C)(P)CC
Product: C=C([C]NN)C(C)(P)CC
Reaction energy: 37.1 ± 0.7 kcal/mol
Barrier: 78.3 ± 0.7 kcal/mol

Reactant: C=C(/C=N\N)C(C)(P)CC
Product: C=C(/C=N\N)C(C)=P.CC
Reaction energy: 15.6 ± 0.7 kcal/mol
Barrier: 87.3 ± 0.7 kcal/mol

Reactant: O=C1CCSC1Cl
Product: [O-]C1=CC[SH+]C1Cl
Reaction energy: 62.4 ± 0.5 kcal/mol
Barrier: 67.6 ± 0.5 kcal/mol

Reactant: O=C1CCSC1Cl
Product: O=C(C=S)CCCl
Reaction energy: 17.1 ± 0.5 kcal/mol
Barrier: 70.6 ± 0.6 kcal/mol

Reactant: O=C1CCSC1Cl
Product: OC1=CCSC1Cl
Reaction energy: 8.3 ± 0.5 kcal/mol
Barrier: 73.3 ± 0.5 kcal/mol

Reactant: O=C1CCSC1Cl
Product: OC12CC[S+]1[C-]2Cl
Reaction energy: 61.2 ± 0.5 kcal/mol
Barrier: 74.1 ± 0.5 kcal/mol

Reactant: O=C1CCSC1Cl
Product: CCC(=O)C(=S)Cl
Reaction energy: 14.3 ± 0.5 kcal/mol
Barrier: 76.1 ± 2.1 kcal/mol

Reactant: COC(C)N1C=CCC1
Product: C1=NCCC1.C=COC
Reaction energy: 16.2 ± 0.6 kcal/mol
Barrier: 55.5 ± 0.7 kcal/mol

Reactant: COC(C)N1C=CCC1
Product: C=CN1C=CCC1.CO
Reaction energy: 16.8 ± 0.6 kcal/mol
Barrier: 56.4 ± 0.6 kcal/mol

Reactant: C=C=C1OCC(Cl)/C1=N\OC
Product: C#CC1=C(NOC)C(Cl)CO1
Reaction energy: 8.7 ± 0.8 kcal/mol
Barrier: 49.6 ± 0.8 kcal/mol

Reactant: C=C=C1OCC(Cl)/C1=N\OC
Product: C=C=C1OC=C/C1=N\OC.Cl
Reaction energy: 8.0 ± 0.8 kcal/mol
Barrier: 58.4 ± 0.8 kcal/mol

Reactant: C=C=C1OCC(Cl)/C1=N\OC
Product: C=C=C1OCC(Cl)/C1=N\CO
Reaction energy: -31.2 ± 0.8 kcal/mol
Barrier: 86.3 ± 2.1 kcal/mol